[3,3] sigmatropic shift, calculated barrier and reaction energy (gas phase, no zero-point energy; closed-shell steps only)

(barrier, reaction energy; kcal/mol)
C#CCC(O)/C=C/C=O>>C=C=CC(C=O)/C=C/O  41.9 ± 0.4  3.1 ± 0.4
C=CCC(O)/C=C\C=O>>C=CCC(C=O)/C=C/O  43.9 ± 0.4  1.6 ± 0.4
O=C/C=C/C(O)Oc1ccccc1>>O=C[C@H](/C=C\O)[C@H]1C=CC=CC1=O  38.5 ± 0.5  11.5 ± 0.6
C#CC(C)(C)C(C)(C)C#N>>CC(C)=C=CN=C=C(C)C  54.6 ± 0.7  28.3 ± 0.7
CC(=O)OC(O)/C=C/C(=O)P(C)C>>CC(=O)OC(/C=C/O)C(=O)P(C)C  46.2 ± 0.9  6.8 ± 0.9
C=C=NCC1=CCC1=O>>C=C1C(=O)CC1CC#N  20.6 ± 0.6  -32.1 ± 0.6
CC(=O)OC(O)/C=C/C(=O)B(O)O>>CC(=O)OC(/C=C/O)C(=O)B(O)O  63.8 ± 0.9  8.0 ± 0.9
C=C1CCC(N)(C#N)O1>>NC1=C=NCC(=O)CC1  50.8 ± 0.6  30.6 ± 0.7
C=C1C(=O)N2/C(=N/O)C(=O)C12>>O=C=C1CN(O)C2=NC1C2=O  54.7 ± 0.8  44.3 ± 0.8
C=CCC(F)N=C>>C=CCC/N=C\F  29.8 ± 0.5  -2.8 ± 0.5
C=CC(=C)C(O)=C=O>>C=C=CCOC#CO  74.5 ± 0.4  58.6 ± 0.4
C=C=NCC(=S)CCC>>C=C(CCC)SCC#N  15.1 ± 0.6  -24.0 ± 0.6